Calculated reactions (gas phase, electronic energies; machine-learned potential, ±3 kJ/mol)

Start: CN[Si@]1(OC)[C@@H](C)N1C
  C/C=N\C.C/[NH+]=[Si-]/OC   barrier 155 kJ/mol
  C=C[Si](NC)(NC)OC   barrier 213 kJ/mol
  C[C]N(C)[SiH](NC)OC   barrier 214 kJ/mol
  C/C=N/[Si](C)(NC)OC   barrier 331 kJ/mol